Isomers, calculated energies in kcal/mol (gas phase, no zero-point energy; best shapes found; ±0.6 kcal/mol)

C#CC=C1CCC1  0
C=C=CC1=CCC1  0
C#C[C@@H]1[C@@H]2CC[C@H]12  10
C=C=C[C@@]12C[C@@H]1C2  19

---

CCC1=NPOC1(C)CN  0
C/C=C1/NPOC1(C)CN  10
CC[C@]12NC[C@@]1(C)OPN2  11
CCC1=NCC1(C)OPN  22
CC[C@@]12NPO[C@]1(C)N2C  22
CCC1(NPO)NC=C1C  24
C/C=C1\NCC1(C)OPN  25
C=C1CNC1(CC)NPO  27

---

C[C@]1(S)[Si@H](S)SCC1(F)F  0
C/C(S)=C(/F)CSS[SiH2]F  3
CC1(S)[SiH2]SSCC1(F)F  20
CC(=S)[SiH2]SSCC(F)F  40
CC(S)([SiH2]S)C(F)(F)C=S  47
CC(=S)C(F)(F)CSS[SiH3]  50

---

C=C1C(C(C)C)=CC1[SiH3]  0
C=C=C(/C=C/[SiH3])C(C)C  4
C=C1[C@H]([SiH3])C[C@@]12C[C@@H]2C  7
C=C=C(/C=C\[SiH3])C(C)C  7
CC1=C(C(C)C)[C@H]2[SiH2][C@@H]12  9
CC1=C(C(C)C)C=C1[SiH3]  29
CC(C)C1=C(C[SiH3])C=C1  34

---

O=C1CCCC1(S)Cl  0
OC1=CCCC1(S)Cl  10
CCCC(=O)C(=S)Cl  16
O=CCCCC(=S)Cl  17
O=C1CCC1(S)CCl  19
CCCC1(Cl)SC1=O  19
O=C[C@H]1CC[C@@]1(S)Cl  25

---

O=C(Cl)CC(=O)Cl  0
O=C1CC(Cl)(Cl)O1  15
OC1=CC(Cl)(Cl)O1  46

---

O=C(F)SSF  0
O=C(F)S(F)=S  18
O=C(SF)SF  29
FSOC(F)=S  32

---

CC1CCNC=C(P)C1  0
CC(CC=C=P)CCN  26
CC(CC#CP)CCN  27
CC(CCN)CC1=CP1  31

---

C#CCC/N=C/C  0
C=C=CC/N=C/C  0
C#CC1CN1CC  19

---

C=C/C(CC)=N/CCC  0
CC/C=C/C/N=C/CC  3
CCCN1CC=C1CC  17
C[CH-]C1=CC[NH+]1CCC  63